Calculated reaction path (gas phase, no zero-point energy; ±0.5 kcal/mol)

C#C[C@H]1CC[C@H]1C=O → C1=CCC/C=C\OC=1 ([3,3] sigmatropic shift)

16
reactant, positions in Å
C 1.19 1.37 -2.03
C 0.30 0.83 -1.42
C -0.72 0.18 -0.62
C -0.58 -1.37 -0.58
C 0.18 -1.26 0.75
C -0.39 0.16 0.91
C 0.51 1.25 1.42
O 1.58 1.06 1.94
H 1.96 1.84 -2.59
H -1.71 0.57 -0.88
H -0.07 -1.82 -1.43
H -1.56 -1.84 -0.46
H -0.06 -1.98 1.53
H 1.25 -1.22 0.62
H -1.32 0.18 1.48
H 0.13 2.28 1.27

16
transition state, 34.3 kcal/mol above the reactant
C 1.48 1.25 -1.20
C 0.38 0.73 -1.49
C -0.74 0.13 -0.99
C -0.67 -1.35 -0.63
C 0.11 -1.21 0.67
C -0.39 0.16 1.11
C 0.41 1.29 1.20
O 1.58 1.37 0.70
H 2.43 1.67 -1.45
H -1.71 0.60 -1.15
H -0.20 -1.96 -1.40
H -1.67 -1.73 -0.45
H -0.07 -1.99 1.41
H 1.18 -1.14 0.48
H -1.37 0.21 1.57
H -0.06 2.21 1.55

16
product, 0.6 kcal/mol relative to the reactant
C 1.41 1.26 -0.77
C 0.38 0.79 -1.42
C -0.68 0.02 -1.56
C -0.80 -1.20 -0.68
C 0.12 -1.11 0.55
C -0.17 0.11 1.39
C 0.34 1.35 1.32
O 1.31 1.84 0.48
H 2.42 1.29 -1.15
H -1.50 0.27 -2.22
H -0.57 -2.11 -1.24
H -1.83 -1.28 -0.35
H -0.02 -1.99 1.16
H 1.16 -1.11 0.23
H -0.91 0.00 2.17
H 0.04 2.11 2.02

Changing bonds at start, saddle and product (Å; atoms numbered as listed): C3–C6 1.57, 2.13, 2.99; C1–O8 4.00, 1.91, 1.38


C/C=C1/BNCC=N1 → C=CC1=[BH-]NCC=[NH+]1 ([1,4] hydrogen shift)

17
reactant, positions in Å
C 1.50 -2.40 -0.65
C 0.25 -1.62 -0.86
C -0.06 -0.44 -0.29
B -1.39 0.30 -0.58
N -1.57 1.53 0.04
C -0.59 2.14 0.91
C 0.62 1.27 1.12
N 0.88 0.13 0.62
H 2.01 -2.56 -1.60
H 2.17 -1.90 0.03
H 1.26 -3.39 -0.26
H -0.49 -2.03 -1.54
H -2.24 -0.14 -1.29
H -2.41 2.07 -0.10
H -0.24 3.10 0.50
H -1.02 2.37 1.89
H 1.35 1.69 1.81

17
transition state, 47.4 kcal/mol above the reactant
C 1.55 -2.01 -0.77
C 0.16 -1.77 -0.96
C -0.34 -0.66 -0.31
B -1.66 0.12 -0.34
N -1.57 1.41 0.20
C -0.30 2.02 0.59
C 0.62 0.96 1.14
N 0.59 -0.23 0.63
H 2.24 -1.24 -1.10
H 1.41 -1.17 0.49
H 1.93 -3.02 -0.92
H -0.50 -2.47 -1.46
H -2.69 -0.28 -0.77
H -2.37 2.02 0.25
H 0.17 2.51 -0.27
H -0.46 2.78 1.36
H 1.25 1.15 1.99

17
product, 23.3 kcal/mol relative to the reactant
C 1.47 -2.31 -1.04
C 0.23 -1.79 -0.98
C -0.16 -0.55 -0.35
B -1.52 0.11 -0.36
N -1.59 1.37 0.28
C -0.34 2.09 0.55
C 0.62 1.14 1.16
N 0.71 -0.05 0.59
H 2.34 -1.77 -0.68
H 1.41 -0.69 0.93
H 1.65 -3.28 -1.49
H -0.58 -2.34 -1.44
H -2.51 -0.41 -0.77
H -2.44 1.87 0.45
H 0.07 2.48 -0.39
H -0.52 2.93 1.22
H 1.20 1.33 2.05

Changing bonds at start, saddle and product (Å; atoms numbered as listed): C1–H10 1.09, 1.53, 2.55; N8–H10 2.47, 1.25, 1.01